Computed reactions and their energies (electronic energies, gas phase; reactants and products apart; closed-shell steps only)

Reactions of CON(C#CCN)CF
- C=O.NCC=C=NCF: ΔE = -35.2 ± 0.7 kcal/mol

* * *

Reactions of C=C1CNCCC1C
- C=C(C)C(C)CC=N: ΔE = +7.0 ± 0.6 kcal/mol
- C=CC(C)C(=C)CN: ΔE = +16.1 ± 0.6 kcal/mol
- C[C@H]1CCN2C[C@]12C: ΔE = +8.6 ± 0.6 kcal/mol
- C[C@H]1CCN2C[C@@]12C: ΔE = +12.2 ± 0.6 kcal/mol
- C[C@H]1[C@H]2CNC[C@@]12C: ΔE = +9.6 ± 0.6 kcal/mol
- C[C@]12CNCC[C@H]1C2: ΔE = +7.0 ± 0.6 kcal/mol
- C=CC(C)CCN=C: ΔE = +17.1 ± 0.6 kcal/mol

* * *

Reactions of C/C([O-])=C/[NH+]=N\C=O.CN1NCCS1
- CC(=O)C(N/N=C\O)N1CCSN1C: ΔE = -17.3 ± 1.0 kcal/mol

* * *

Reactions of NCC(Cl)PN.O=CCC1C=C1
- NC[C@H](Cl)P(N)[C@@H]1C[C@@H]1CC=O: ΔE = -56.2 ± 0.8 kcal/mol

* * *

Reactions of [BH3-][N+]#C/C=C/C#CC
- BN=C=CCC#CC: ΔE = -10.8 ± 0.6 kcal/mol
- [BH3-][N+]#CCC=C=C=C: ΔE = +15.1 ± 0.6 kcal/mol

* * *

Reactions of CCCC=O.O=C1SC1Br
- CCCC(=O)SC(Br)C=O: ΔE = -33.2 ± 0.7 kcal/mol
- CC/C=C/O[C@]1(O)S[C@H]1Br: ΔE = -1.1 ± 0.7 kcal/mol
- CCCC(=O)C(=O)C(S)Br: ΔE = -29.9 ± 0.7 kcal/mol
- CCCC(O)OC1=C(Br)S1: ΔE = +26.7 ± 0.7 kcal/mol

* * *

Reactions of CC(=N)C#CBr.CNCC(C)=S
- CN/C=C(\C)S/C(Br)=C/C(C)=N: ΔE = -44.4 ± 0.8 kcal/mol
- C=C(CNC)SC(C)(N)C#CBr: ΔE = -8.3 ± 0.8 kcal/mol

* * *

Reactions of C[C@H]1SCS[C@@H]1O
- CC(C=O)SCS: ΔE = +11.8 ± 0.5 kcal/mol
- C/C(=C\O)SCS: ΔE = +17.1 ± 0.5 kcal/mol
- CC1=CSCS1.O: ΔE = +11.3 ± 0.5 kcal/mol
- C=CC(O)SCS: ΔE = +22.4 ± 0.5 kcal/mol
- C/C=C(\O)SCS: ΔE = +15.8 ± 0.5 kcal/mol
- CCSCSC=O: ΔE = +5.7 ± 0.5 kcal/mol

* * *

Reactions of O=C1C(S)=CC=CC1Cl
- O=C1C=CC=CC1(S)Cl: ΔE = +3.6 ± 0.6 kcal/mol
- OC1=C(Cl)CC=CC1=S: ΔE = -5.4 ± 0.6 kcal/mol
- O=C=C(S)/C=C\C=C\Cl: ΔE = +26.8 ± 0.7 kcal/mol
- O=C1C(Cl)=CC=CC1S: ΔE = +1.7 ± 0.6 kcal/mol
- O[C@]12C(=S)[C@H]1C=C[C@H]2Cl: ΔE = +39.2 ± 0.6 kcal/mol
- [O-]C1=C(Cl)CC=CC1=[SH+]: ΔE = +25.0 ± 2.1 kcal/mol
- O=C1C(=S)CC=CC1Cl: ΔE = +10.2 ± 0.6 kcal/mol

* * *

Reactions of N[C@]12C[C@H]1C[C@@H](Cl)O2
- Cl.N[C@]12C[C@H]1C=CO2: ΔE = +17.5 ± 0.6 kcal/mol
- N[C@]1(Cl)C[C@H]1CC=O: ΔE = +2.5 ± 0.6 kcal/mol
- C[C@H]1C[C@@H](Cl)OC1=N: ΔE = -20.7 ± 0.6 kcal/mol
- N[C@]12C[C@H]1[C@@H](Cl)CO2: ΔE = +9.1 ± 0.6 kcal/mol
- N=C1CCCC(Cl)O1: ΔE = -20.3 ± 0.6 kcal/mol
- N[C@]1(O)C[C@H]1/C=C/Cl: ΔE = +13.5 ± 0.6 kcal/mol
- NC1=CCCC(Cl)O1: ΔE = -15.0 ± 0.6 kcal/mol

* * *

Reactions of C=CC(N)C(=C)C
- C[C@]12CC[C@H]1[C@H]2N: ΔE = +10.5 ± 0.5 kcal/mol
- C=C(C)C1(N)CC1: ΔE = +4.0 ± 0.5 kcal/mol
- C=C[C@]1(N)C[C@H]1C: ΔE = +5.9 ± 0.5 kcal/mol
- C=C1CCCC1N: ΔE = -15.7 ± 0.5 kcal/mol
- C#CC.C/C=C/N: ΔE = +31.5 ± 0.5 kcal/mol
- C=CC1NC1(C)C: ΔE = +6.5 ± 0.5 kcal/mol
- C=C.C=C(C)C=N: ΔE = +16.3 ± 0.5 kcal/mol
- CC1=CCCC1N: ΔE = -19.3 ± 0.5 kcal/mol

* * *

Reactions of C=NC(CO)C1=C(CCl)C1
- C=N/C=C1\CC1CCl.C=O: ΔE = +5.1 ± 0.7 kcal/mol
- C#N.OC/C=C1/CC1CCl: ΔE = -11.1 ± 0.7 kcal/mol
- CN1[C@H](CO)[C@]12C/C2=C\Cl: ΔE = +6.4 ± 0.7 kcal/mol
- C/N=C/C1=C(CCl)C1.C=O: ΔE = +17.1 ± 0.7 kcal/mol
- C=N/C(=C\C(=C)CCl)CO: ΔE = -30.9 ± 0.7 kcal/mol
- ClCC1=C(C2COCN2)C1: ΔE = -7.1 ± 0.7 kcal/mol
- C=N[C@H]1CO[C@@]12C[C@H]2CCl: ΔE = -12.2 ± 0.7 kcal/mol
- C=NC(=C)C1=C(CCl)C1.O: ΔE = +7.1 ± 0.7 kcal/mol